Calculated start, saddle point and product (gas phase, no zero-point energy; machine-learned potential, ±0.7 kcal/mol)

B[C@@H]1OC([C@@H]([SiH3])S)=CC1=O → B[C@H]1O/C1=C/C(=O)[C@@H]([SiH3])S ([1,5] shift of a group)

Reactant (Å):
B -0.757 -1.860 2.491
C -0.636 -0.461 1.819
O -0.931 -0.456 0.405
C 0.174 -0.033 -0.244
C -0.001 0.058 -1.715
Si -0.860 1.696 -2.159
S 1.546 -0.006 -2.648
C 1.225 0.275 0.548
C 0.814 0.072 1.926
O 1.410 0.263 2.961
H -0.609 -1.916 3.665
H -0.962 -2.829 1.836
H -1.287 0.271 2.304
H -0.668 -0.744 -2.032
H -2.008 1.875 -1.257
H -1.303 1.630 -3.561
H 0.116 2.785 -1.978
H 1.892 -1.254 -2.309
H 2.184 0.633 0.224

Transition state (Å), 45.1 kcal/mol above it:
B -0.578 -1.906 2.648
C -0.587 -0.400 2.309
O -1.060 -0.736 0.163
C -0.052 -0.152 -0.298
C 0.022 0.004 -1.794
Si -0.654 1.712 -2.274
S 1.679 -0.140 -2.511
C 0.956 0.416 0.550
C 0.607 0.256 1.853
O 0.953 0.476 3.057
H 0.419 -2.396 3.058
H -1.570 -2.528 2.465
H -1.409 0.272 2.523
H -0.646 -0.735 -2.237
H -1.874 1.963 -1.489
H -0.952 1.710 -3.716
H 0.371 2.727 -1.969
H 1.869 -1.437 -2.236
H 1.846 0.892 0.176

Product (Å), at 34.1 kcal/mol:
B -0.504 -1.730 3.029
C -0.502 -0.212 2.780
O -1.086 -1.091 -0.176
C -0.171 -0.358 -0.514
C 0.029 -0.044 -1.981
Si -0.562 1.712 -2.379
S 1.746 -0.186 -2.547
C 0.732 0.288 0.450
C 0.404 0.218 1.737
O 0.828 0.538 2.940
H 0.533 -2.280 3.202
H -1.534 -2.316 3.000
H -1.336 0.451 2.968
H -0.602 -0.729 -2.545
H -1.847 1.934 -1.694
H -0.724 1.829 -3.838
H 0.442 2.681 -1.905
H 1.867 -1.509 -2.380
H 1.625 0.800 0.126

Changing bonds at start, saddle and product (Å; atoms numbered as listed): C2–O3 1.44, 2.22, 3.14; C2–O10 2.45, 1.92, 1.54